Calculated reactions, lowest barriers found (gas phase, no zero-point energy; reactants and products apart; closed-shell steps only)

CON1C=C(O)N(C)NC1C
* CO[C@]1(O)C=N[C@@H](C)NN1C, barrier 30.1 ± 0.8 kcal/mol   ΔE = -36.4 ± 0.8 kcal/mol  ([1,3] shift of a group)
* C=O.C[C@H]1N=C[C@@H](O)N(C)N1, barrier 31.9 ± 0.8 kcal/mol   ΔE = -19.1 ± 0.8 kcal/mol  (loss of formaldehyde)
* C=O.C[C@H]1N=C[C@H](O)N(C)N1, barrier 34.2 ± 0.8 kcal/mol   ΔE = -19.8 ± 0.8 kcal/mol  (loss of formaldehyde)
* C=N/C(O)=C\N(OC)C(C)N, barrier 77.4 ± 0.8 kcal/mol   ΔE = -3.2 ± 0.8 kcal/mol

---

CC#CO[C@](C)(F)[C@@](C)(S)Cl
* C[C@H]1[C]O[C@](C)(F)[C@](C)(Cl)S1, barrier 43.9 ± 0.8 kcal/mol   ΔE = 7.3 ± 0.8 kcal/mol
* CC#COC(C)(F)C(C)=S.Cl, barrier 48.2 ± 0.8 kcal/mol   ΔE = 13.9 ± 0.8 kcal/mol  (loss of hydrogen chloride)

---

COC(C)/N=C(/C)N
* C/C=N/C(C)=N.CO, barrier 28.3 ± 0.6 kcal/mol   ΔE = 21.1 ± 0.6 kcal/mol  (loss of methanol)
* C/C=N/C(C)N.C=O, barrier 53.9 ± 0.6 kcal/mol   ΔE = 24.5 ± 0.6 kcal/mol  (loss of formaldehyde)
* C.CO/C=N/C(C)=N, barrier 59.5 ± 0.6 kcal/mol   ΔE = 13.2 ± 0.6 kcal/mol  (loss of methane)
* C/C=N\C(C)N.C=O, barrier 62.2 ± 0.6 kcal/mol   ΔE = 28.1 ± 0.6 kcal/mol  (loss of formaldehyde)

---

CC1(C(=O)Cl)CCC=CO1
* CC1=C(Cl)OC(C=O)CC1, barrier 45.6 ± 0.7 kcal/mol   ΔE = 12.2 ± 0.7 kcal/mol  ([3,3] sigmatropic shift)
* C[C@]12CC=C[C@H](O[C@H]1Cl)O2, barrier 64.7 ± 0.7 kcal/mol   ΔE = 9.5 ± 0.7 kcal/mol
* C/C(=C/CCC=O)C(=O)Cl, barrier 68.8 ± 0.8 kcal/mol   ΔE = 6.9 ± 0.7 kcal/mol
* C=C(CC/C=C\O)C(=O)Cl, barrier 72.7 ± 0.7 kcal/mol   ΔE = 15.0 ± 0.7 kcal/mol

---

C#C/C(C#N)=C/N
* C#CC(=C=N)C=N, barrier 51.0 ± 0.5 kcal/mol   ΔE = 27.1 ± 0.5 kcal/mol  ([1,5] hydrogen shift)

---

C=CN(O)[C@H]1CO[C@@H]1C
* C=C/N=C1/COC1C.O, barrier 64.3 ± 0.6 kcal/mol   ΔE = -24.5 ± 0.7 kcal/mol  (loss of water)

---

C/C=C(/F)C(F)=C=C=S
* C=C/C(F)=C(/F)C=C=S, barrier 29.6 ± 0.7 kcal/mol   ΔE = -7.4 ± 0.7 kcal/mol  ([1,5] hydrogen shift)
* CC1C(=C=S)C(F)=C1F, barrier 39.4 ± 2.1 kcal/mol   ΔE = 4.0 ± 0.6 kcal/mol  (ring closure (ring of 4))
* CC1SC#CC(F)=C1F, barrier 42.1 ± 0.7 kcal/mol   ΔE = 29.7 ± 0.6 kcal/mol  (ring closure (ring of 6))
* C=CC(F)=C=C=C=S.F, barrier 65.7 ± 0.6 kcal/mol   ΔE = 21.3 ± 0.7 kcal/mol  (loss of hydrogen fluoride)

---

COC1=CSC(C)(C)NC1
* CO/C(=C/S)CN=C(C)C, barrier 35.1 ± 0.7 kcal/mol   ΔE = 15.3 ± 0.7 kcal/mol
* C=C(C=S)OC.CC(C)=N, barrier 43.4 ± 0.7 kcal/mol   ΔE = 30.1 ± 0.7 kcal/mol  (retro-[4+2] cycloaddition)
* COC(C=S)CN=C(C)C, barrier 61.7 ± 0.8 kcal/mol   ΔE = 20.4 ± 0.7 kcal/mol

---

C=C(ON(C)OC)N1CC1
* C=NOC.CC(=O)N1CC1, barrier 17.0 ± 0.7 kcal/mol   ΔE = -38.9 ± 0.7 kcal/mol
* CCC(=O)N1CC1.CN=O, barrier 55.4 ± 0.8 kcal/mol   ΔE = -34.8 ± 0.7 kcal/mol
* C=C(OC)N1CC1.CN=O, barrier 65.2 ± 0.7 kcal/mol   ΔE = -4.8 ± 0.7 kcal/mol

---

CC(C)[SiH2]O
* CC(C)[SiH]=O.[H][H], barrier 65.2 ± 0.4 kcal/mol   ΔE = 46.3 ± 0.4 kcal/mol  (loss of hydrogen)
* CCC.O=[SiH2], barrier 70.5 ± 0.4 kcal/mol   ΔE = 42.9 ± 0.4 kcal/mol
* CC1C[SiH2]1.O, barrier 84.4 ± 0.4 kcal/mol   ΔE = 62.0 ± 0.4 kcal/mol  (loss of water)
* C[C@H]1C[Si@@H]1O.[H][H], barrier 89.2 ± 0.4 kcal/mol   ΔE = 46.6 ± 0.4 kcal/mol  (loss of hydrogen)
* CC(C)=[SiH]O.[H][H], barrier 91.8 ± 0.4 kcal/mol   ΔE = 56.7 ± 0.3 kcal/mol  (loss of hydrogen)

---

C=NC(=O)C1CN1C
* C=NC/C=C(\O)N=C, barrier 38.3 ± 0.6 kcal/mol   ΔE = -5.3 ± 0.6 kcal/mol
* C=NCCC(=O)N=C, barrier 64.1 ± 2.1 kcal/mol   ΔE = -14.8 ± 0.6 kcal/mol
* C=NC/C=C(/O)N=C, barrier 66.9 ± 0.6 kcal/mol   ΔE = -0.2 ± 0.6 kcal/mol
* C=NC(=O)C(C)N=C, barrier 68.4 ± 2.1 kcal/mol   ΔE = -14.1 ± 0.6 kcal/mol
* C=N/C(O)=C1/CN1C, barrier 69.6 ± 0.6 kcal/mol   ΔE = 24.4 ± 0.6 kcal/mol  ([1,3] hydrogen shift)
* C#N.CN1CC1C=O, barrier 78.7 ± 0.6 kcal/mol   ΔE = 12.1 ± 0.6 kcal/mol  (loss of hydrogen cyanide)

---

C[C@H](N)[C@H](S)Br.ClC=C=C=CBr
* C[C@H](N)[C@@H](Br)S[C@@H](Br)C#CCCl, barrier 36.5 ± 0.8 kcal/mol   ΔE = -28.6 ± 0.8 kcal/mol  (addition)
* C[C@H](N)[C@@H](Br)S[C@H](Cl)C#CCBr, barrier 37.2 ± 0.9 kcal/mol   ΔE = -30.0 ± 0.8 kcal/mol  (addition)